Loss of ethanol, calculated reaction energy (gas phase, no zero-point energy; products apart, ions in contact; closed-shell steps only)

(reaction energy; kJ/mol)
- C=C/C(OCC)=C(/C)OC → C=C=C=C(C)OC.CCO: +140 ± 2
- CO[C@@H](Br)[C@](S)(Br)[C@@H](C)O → CCO.COC(Br)C(=S)Br: +104 ± 3
- CCOC(N)(F)OCC(C)C → CC(C)COC(=N)F.CCO: +74 ± 3
- CCOC1CN=CC=N1 → CCO.c1cnccn1: -43 ± 3
- CC(O)C[NH3+] → C=[NH2+].CCO: +79 ± 2